Lowest calculated barriers found (gas phase, electronic energies; products apart)

Reactant: C=COC(C#N)S/C(C)=C\S
Product: C/C(=C/S)SC=C=NCC=O
Reaction energy: 0.41 ± 0.03 eV
Barrier: 1.74 ± 0.03 eV

Reactant: C=COC(C#N)S/C(C)=C\S
Product: C=C1S[C@@H](C#N)OCC[C@H]1S
Reaction energy: -0.56 ± 0.03 eV
Barrier: 2.25 ± 0.04 eV

Reactant: C=COC(C#N)S/C(C)=C\S
Product: C/C(=C/S)CC=O.N#CC=S
Reaction energy: 0.24 ± 0.03 eV
Barrier: 2.34 ± 0.09 eV

Reactant: C=COC(C#N)S/C(C)=C\S
Product: C=CO[C@@H](C#N)S[C@H](C)C=S
Reaction energy: 0.03 ± 0.03 eV
Barrier: 2.77 ± 0.03 eV

Reactant: C=COC(C#N)S/C(C)=C\S
Product: C=C=CS.C=COC(S)C#N
Reaction energy: 1.78 ± 0.03 eV
Barrier: 3.64 ± 0.03 eV